Calculated start, saddle point and product (electronic energies, gas phase; machine-learned potential, ±0.5 kcal/mol)

C=NOCC(C)Cl → C=NOC(C)CCl

Reactant (Å):
C 1.12 2.36 -1.18
N 0.43 1.29 -1.27
O 1.09 0.23 -0.63
C 0.25 -0.92 -0.70
C -0.91 -0.81 0.28
C -0.46 -0.67 1.72
Cl -1.90 -2.29 0.07
H 2.07 2.40 -0.67
H 0.70 3.23 -1.66
H 0.90 -1.76 -0.42
H -0.11 -1.06 -1.71
H -1.55 0.02 -0.02
H -1.32 -0.60 2.38
H 0.14 0.23 1.82
H 0.13 -1.53 2.01

Transition state (Å), 61.4 kcal/mol above it:
C 1.18 2.29 -1.40
N 0.36 1.33 -1.27
O 0.84 0.40 -0.33
C -0.03 -1.14 -0.66
C -0.66 -0.44 0.38
C -0.34 -0.62 1.82
Cl -1.88 -2.50 -0.10
H 2.11 2.34 -0.85
H 0.91 3.06 -2.11
H 0.72 -1.88 -0.43
H -0.35 -1.00 -1.68
H -1.45 0.24 0.10
H -1.23 -0.97 2.34
H -0.04 0.34 2.24
H 0.45 -1.35 1.96

Product (Å), at -0.6 kcal/mol:
C 1.25 2.15 -1.50
N 0.30 1.38 -1.15
O 0.61 0.71 0.03
C -0.45 -1.33 -0.60
C -0.46 -0.17 0.38
C -0.20 -0.59 1.81
Cl -1.85 -2.40 -0.32
H 2.17 2.23 -0.92
H 1.10 2.72 -2.40
H 0.45 -1.93 -0.48
H -0.52 -0.96 -1.61
H -1.40 0.37 0.29
H -0.99 -1.26 2.15
H -0.18 0.28 2.46
H 0.75 -1.11 1.89

Bond lengths, start to saddle to product (Å; atoms in order): O3–C4 1.42, 1.80, 2.39; C5–Cl7 1.79, 2.44, 2.72; O3–C5 2.42, 1.86, 1.43; C4–Cl7 2.66, 2.37, 1.78